Isomers, calculated energies in kJ/mol (electronic energies, gas phase; best shapes found)

isomer,energy
C=C=C=C/C=C/N(C)C,0
CC#CC=C=CN(C)C,37 ± 3
C#CC=C=C(C)N(C)C,46 ± 3
CC#C/C=C\[C]N(C)C,87 ± 3

---

isomer,energy
C=COCc1ccc(OC)cc1,0
C=C1C=CC(OC)=CC1CC=O,48 ± 2
COC1=C[C@@H]2C[C@H]3OCC2=C[C@@H]13,252 ± 2

---

isomer,energy
C/C=C1/COC(C)C1=O,0
C=CC(=O)/C(=C\C)CO,56 ± 2
C=C/C(O)=C(/C=C)CO,84 ± 2
C=C[C@@]1(CO)C(=O)[C@H]1C,152 ± 2

---

isomer,energy
CC(=O)/C=C/OCNC(C)=O,0
CC(=O)NCOC/C=C\C=O,51 ± 3
CC(=O)NCO/C=C/C1CO1,132 ± 3